Calculated reactions, lowest barriers found (gas phase, electronic energies; relative to separate molecules; ±0.8 kcal/mol)

reaction, barrier, reaction energy (kcal/mol)
Cl.N#CC/C=C/CCl -> N#CCCC(Cl)CCl | 41.9 | -20.4
Cl.N#CC/C=C/CCl -> N#CCC(Cl)CCCl | 44.2 | -19.8
C#N.ClC/C=C/c1ccncc1 -> ClC[C@@H]1C=N[C@@H]2C=NC=CC2=C1 | 35.6 | 4.4
C#N.ClC/C=C/c1ccncc1 -> N=CC(/C=C/Cl)c1ccncc1 | 37.3 | -4.2
C#N.ClC/C=C/c1ccncc1 -> ClC[C@@H]1C=C2C=CN=C[C@@H]2C=N1 | 37.6 | 3.3
C#N.ClC/C=C/c1ccncc1 -> ClC/C=C/C1=C[C@@H]2C=N[C@H]1C=N2 | 40.0 | 14.2
C#N.ClC/C=C/c1ccncc1 -> C=NC(/C=C\Cl)c1ccncc1 | 45.3 | 1.3
C#N.ClC/C=C/c1ccncc1 -> N#CC1C=NCC=C1/C=C/CCl | 52.4 | 5.1
C#N.ClC/C=C/c1ccncc1 -> N=CC1C=NC=CC1=C=CCCl | 58.9 | 35.0
C#N.ClC/C=C/c1ccncc1 -> N#CC(/C=C1\C=CN=CC1)CCl | 71.0 | 4.3